Computed reactions, easiest found (gas phase, electronic energies; from a machine-learned potential, ±0.8 kcal/mol)

reactant: C=C(N)CC(C/C=C/C)OC
product: CO[C@H]1CC[C@H](C)CC(=N)C1
barrier: 49.2 kcal/mol
reaction energy: -17.8 kcal/mol

reactant: C=C(N)CC(C/C=C/C)OC
product: C/C=C/CC(CC(C)=N)OC
barrier: 67.7 kcal/mol
reaction energy: -1.9 kcal/mol